Loss of propene, calculated (gas phase, no zero-point energy; products apart; closed-shell steps only)

(barrier, reaction energy; eV)
C=CCCCC1CO1>>C=CC.C=CC1CO1  2.52 ± 0.01  0.99 ± 0.01
C=CCCCC>>C=CC.C=CC  2.57 ± 0.01  0.98 ± 0.01
CCCCC(C)C>>C=CC.CCCC  4.95 ± 0.01  1.03 ± 0.01
CCCOc1ccccc1>>C=CC.O=C1C=CC=CC1  2.60 ± 0.02  1.48 ± 0.02
C=CCCCC(=O)OO>>C=CC.C=CC(=O)OO  2.23 ± 0.02  1.05 ± 0.02
CCCCN=C=C(C)/C=N\C>>C=CC.C=N/C=C(C)/C=N\C  2.30 ± 0.03  0.85 ± 0.03